Isomers, calculated energies in kcal/mol (electronic energies, gas phase; best shapes found; machine-learned potential)

CSC(=O)N=C(C)C < C=CN(C)C(=O)SC < C/N=C/CC(=O)SC < C=CO/C(=N/C)SC
0.0, 6.1 ± 0.6, 12.1 ± 0.6, 31.4 ± 0.6

---

C[SiH2][C@@H]1CCC[C@H](C)C1 < CC[C@@H]1CC(C)(C)[Si@H]1C < C=C(C)CC(CC)[SiH2]C
0.0, 15.1 ± 0.6, 20.8 ± 0.6

---

O\C=N/N=C1/S/C1=C\Cl < O/C=N\N=C(/S)C#CCl < O/C=N/N=C(/S)C#CCl < SC1(C#CCl)N=NCO1 < OC/N=N\C(=S)C#CCl
0.0, 1.8 ± 0.6, 7.5 ± 0.6, 18.3 ± 0.6, 32.5 ± 0.6

---

C=C(C)C(Cl)OCC < C=CCC(Cl)OCC < CC/C=C(/Cl)OCC < CCOC(Cl)C1CC1
0.0, 1.3 ± 0.6, 2.6 ± 0.6, 6.9 ± 0.6

---

C[C@@]1(F)NC[C@@](C)(N)N1 < C=C(N)CNC(C)(N)F < C[C@](N)(F)N1C[C@@]1(C)N
0.0, 12.6 ± 0.6, 23.9 ± 0.6

---

C[C@@H]1CC[C@@](C)(O)[C@H]1C < C[C@H]1[C@H](C)[C@@H](O)C[C@H]1C < C[C@@H]1[C@@H](C)[C@@](C)(O)[C@H]1C < C=C[C@@H](C)[C@H](C)[C@H](C)O
0.0, 4.2 ± 0.4, 16.3 ± 0.4, 21.4 ± 0.4

---

C=C(C)C1=[N+](C)[BH2-]C=C1OC < C=C(C)C1=C(OC)C[BH2-][N+]1=C < C=[N+]1[BH2-]C=C(OC)C1=C(C)C
0.0, 9.2 ± 0.8, 12.8 ± 0.8

---

CC[C@@H]1CCS[Si@H](Br)O1 < Br[SiH2]OC1CCSCC1 < C[C@@H]1SCC[C@@H]1O[SiH2]Br < Br[SiH2]OCC1CCSC1 < C=CC(CCS)O[SiH2]Br
0.0, 21.6 ± 0.6, 23.2 ± 0.6, 26.4 ± 0.6, 45.2 ± 0.6

---

CSSCO < COCSS < COC[SH]=S
0.0, 10.7 ± 0.4, 33.9 ± 0.4

---

N#C/C(C(=N)F)=C1\CO1 < N=C(F)C#C/N=C\C=O < O=C1CN=C2NC(F)=C12 < N/C(F)=C1/C#[N+]C=C1[O-] < N=C(F)C1=C=NCC1=O
0.0, 16.1 ± 0.6, 17.6 ± 0.6, 25.7 ± 2.1, 26.3 ± 0.6